[4+2] cycloaddition, calculated reaction energy (gas phase, no zero-point energy; relative to separate molecules; closed-shell steps only; ±4 kJ/mol)

reaction energy in kJ/mol
- C#COC(=C)C.CC(C)=C=C=S → C=C(C)OC1=CSC#CC1(C)C: -117
- C/C(N)=C\C=N.FC1=CC(Cl)O1 → C[C@@]1(N)C=CN[C@]2(F)O[C@@H](Cl)[C@H]12: -222
- CN1N=CC=C1N.O=C1N=CC1=S → CN1N=C[C@@H]2OC3=N[C@H](C3=S)[C@@]21N: 225
- C#COC(=C)C.CC(C)=C=C=S → C#COC1(C)CSC#CC1(C)C: -3
- C/N=C/CC=S.[C-]#[N+]C=S → C/N=C/CC1[C]N=CSS1: -40
- B/C=C(\Br)NO.CC(=S)n1ccnc1 → B[C@@H]1[C@@H]2C=N[C@@H](N2C(C)=S)[C@@]1(Br)NO: -23